Loss of methane, calculated barrier and reaction energy (gas phase, no zero-point energy; products apart; closed-shell steps only)

(barrier, reaction energy; kcal/mol)
COCS[C@H](C)C[C@@H](C)Cl | C.COCS/C=C/C(C)Cl | 89.1 ± 2.1 | +18.0 ± 0.7
BN(C)CC(C)(C)[SiH2]C | BN1CC(C)(C)[SiH]1C.C | 108.7 ± 0.6 | -8.0 ± 0.6
C[C@](N)(O)C[C@@](C)(O)Cl | C.CC(O)(Cl)CC(N)=O | 82.3 ± 0.7 | -9.1 ± 0.6
C[Si](C)(C)NC(=O)O | C.C[Si](C)=NC(=O)O | 78.0 ± 0.6 | +52.4 ± 0.6
CC(=O)CN(CF)C(=O)O | C.O=C1CN(CF)C(=O)O1 | 77.4 ± 0.7 | +3.3 ± 0.7
CC1(O)CC(=C=CCl)C1 | C.O=C1CC(=C=CCl)C1 | 89.2 ± 0.7 | +10.5 ± 0.6